Calculated reactions (gas phase, electronic energies; closed-shell steps only; from a machine-learned potential)

reactant: CC[C@]1(C)N[C@H]1OC
product: CCC(C)(C=N)OC
barrier: 2.66 ± 0.03 eV

reactant: CC[C@]1(C)N[C@H]1OC
product: C=C(CC)C(N)OC
barrier: 2.70 ± 0.02 eV

reactant: CC[C@]1(C)N[C@H]1OC
product: C/C=C(/C)C(N)OC
barrier: 3.06 ± 0.02 eV

reactant: CC[C@]1(C)N[C@H]1OC
product: CCC(C)(C=O)NC
barrier: 3.21 ± 0.03 eV

reactant: CC[C@]1(C)N[C@H]1OC
product: C.CCC1=NC1OC
barrier: 4.35 ± 0.02 eV

---

reactant: NCC1=NCCC1
product: C1CNC2(C1)CN2
barrier: 2.64 ± 0.02 eV

reactant: NCC1=NCCC1
product: N/C=C1\CCCN1
barrier: 3.05 ± 0.02 eV

reactant: NCC1=NCCC1
product: C=NC1(CN)CC1
barrier: 3.32 ± 0.09 eV

reactant: NCC1=NCCC1
product: NCC1=[NH+][CH-]CC1
barrier: 3.40 ± 0.02 eV

reactant: NCC1=NCCC1
product: C=N/C(=C\C)CN
barrier: 4.12 ± 0.02 eV

reactant: NCC1=NCCC1
product: C=N.[C-]#[N+]CCC
barrier: 4.24 ± 0.02 eV

---

reactant: N=NC1SN1O
product: N#N.O/N=C/S
barrier: 0.65 ± 0.02 eV

reactant: N=NC1SN1O
product: N#N.O[NH+]1[CH-]S1
barrier: 1.50 ± 0.02 eV

reactant: N=NC1SN1O
product: N=NC(S)N=O
barrier: 1.72 ± 0.09 eV

reactant: N=NC1SN1O
product: N=N[CH-]/[S+]=N\O
barrier: 1.80 ± 0.09 eV

---

reactant: C=C=CC(C)SCCC
product: C=C/C=C/C.CCC=S
barrier: 1.64 ± 0.03 eV